Calculated reaction energies (gas phase, electronic energies; products apart, ions in contact; closed-shell steps only)

reaction, reaction energy (kJ/mol)
[SiH3]C1=CC(=S)C1 >> C=C([SiH3])C=C=S  -8 ± 2
[SiH3]C1=CC(=S)C1 >> S=C1C[C@@H]2[SiH2][C@H]12  27 ± 2
[SiH3]C1=CC(=S)C1 >> [SiH3]C1[C@@H]2C(=S)[C@@H]12  92 ± 2
[SiH3]C1=CC(=S)C1 >> [SiH3]C1=CC(S)=C1  159 ± 2
COC1=CNCC1C >> CO[C@@H]1[C]NC[C@@H]1C  118 ± 2
COC1=CNCC1C >> C=[NH+][CH-]/C(=C/C)OC  156 ± 2
COC1=CNCC1C >> COC(C=N)=C(C)C  15 ± 2
COC1=CNCC1C >> C=C(C)C(C=N)OC  38 ± 2
C=C=C/C(Br)=N\P >> C=C/C=C(/Br)N=P  -55 ± 2
C=C=C/C(Br)=N\P >> Cc1cc(Br)n[pH]1  -182 ± 2
CCC[C@@](C)(CC)[C@H](N)O >> CCCC(C)(C=O)CC.N  35 ± 3
CCC[C@@](C)(CC)[C@H](N)O >> CCCC(C)(C=N)CC.O  49 ± 3
C=CNC(=S)Nc1ccc(N)cc1 >> C=C/N=C(/S)Nc1ccc(N)cc1  55 ± 4
C=CNC(=S)Nc1ccc(N)cc1 >> C=C[NH2+]/C([S-])=N/c1ccc(N)cc1  120 ± 4
C=CNC(=S)Nc1ccc(N)cc1 >> C=CNC(=S)NC1=CCC(=N)C=C1  113 ± 4
B/C(NCBr)=C(/C)Cl >> B/C([NH+]=C)=C(/C)Cl.[Br-]  44 ± 2
B/C(NCBr)=C(/C)Cl >> [BH3-][N+](=C=C(C)Cl)CBr  99 ± 2
CC(Cl)(C=O)O/C=C/CBr >> C/C(Cl)=C\OC(C=O)CBr  13 ± 3
CC(Cl)(C=O)O/C=C/CBr >> C=C(C=O)O/C=C/CBr.Cl  72 ± 3
CC(Cl)(C=O)O/C=C/CBr >> C[C@@](Cl)(C=O)[C@H](C=O)CBr  -53 ± 3
CCNN(O)SC(=S)NC >> CCNN=O.CNC(=S)S  -29 ± 3
CCNN(O)SC(=S)NC >> CCNN(O)S/C(S)=N\C  54 ± 3